Calculated reaction path (gas phase, no zero-point energy; ±2 kJ/mol)

C=C(C)C(F)=C(C)C → CC1=C(F)C(C)(C)C1 (ring closure (ring of 4))

19
reactant, positions in Å
C -0.5 -0.4 -2.0
C 0.4 -0.7 -1.1
C 1.8 -1.2 -1.5
C 0.2 -0.6 0.3
F 0.6 -1.7 1.0
C -0.4 0.4 1.0
C -0.6 0.3 2.5
C -0.8 1.7 0.4
H -0.3 -0.5 -3.1
H -1.5 -0.0 -1.8
H 1.9 -2.2 -1.1
H 1.9 -1.2 -2.6
H 2.6 -0.6 -1.0
H 0.0 1.1 3.0
H -0.3 -0.6 2.9
H -1.6 0.5 2.8
H -0.5 2.5 1.0
H -1.9 1.7 0.4
H -0.5 1.8 -0.6

19
transition state, 184 kJ/mol above the reactant
C -0.6 -0.6 -1.2
C 0.7 -0.8 -0.8
C 1.8 -1.4 -1.6
C 0.7 -0.4 0.5
F 1.5 -0.8 1.5
C -0.4 0.5 0.8
C -1.1 0.3 2.1
C -0.5 1.8 0.2
H -0.8 -0.2 -2.2
H -1.4 -1.1 -0.7
H 1.8 -2.4 -1.7
H 1.8 -1.0 -2.6
H 2.8 -1.1 -1.2
H -0.7 1.0 2.8
H -1.1 -0.7 2.5
H -2.2 0.6 1.9
H -0.1 2.6 0.9
H -1.5 2.1 -0.0
H 0.1 1.9 -0.7

19
product, 22 kJ/mol relative to the reactant
C -0.6 -0.3 -0.8
C 0.9 -0.8 -0.6
C 1.7 -1.7 -1.4
C 1.0 -0.0 0.5
F 2.0 0.2 1.3
C -0.4 0.5 0.5
C -1.3 0.1 1.7
C -0.5 2.0 0.2
H -0.8 0.3 -1.7
H -1.3 -1.1 -0.7
H 1.4 -2.7 -1.4
H 1.8 -1.4 -2.5
H 2.8 -1.7 -1.0
H -0.9 0.6 2.6
H -1.2 -1.0 1.8
H -2.3 0.4 1.5
H -0.1 2.6 1.1
H -1.5 2.3 0.1
H 0.1 2.3 -0.6

Bond lengths, start to saddle to product (Å; atoms in order): C1–C6 3.16, 2.24, 1.57